Calculated reactions, lowest barriers found (gas phase, electronic energies; reactants and products apart; closed-shell steps only; from a machine-learned potential)

reaction, barrier, reaction energy (kcal/mol)
CCC(C)C#N.COPN >> CCC(C)C(=N)NPOC  62.3 ± 0.7  -8.4 ± 0.7
CCC(C)C#N.COPN >> CCC(C)=C=N.COPN  64.4 ± 0.7  27.1 ± 0.7
COC(=C=S)C#CC#N >> C=O.N#CC=C=C=C=S  53.6 ± 0.6  5.7 ± 0.6
COC(=C=S)C#CC#N >> C/[O+]=C1/C2=C=C2N=C1[S-]  76.5 ± 0.6  67.7 ± 2.1
CC(Cl)NCCl.CC1=CCO1 >> C=NC(C)Cl.CC1=CCO1.Cl  37.0 ± 0.8  16.4 ± 0.8
O=C(C(=S)CCl)N1CCCO1 >> OC(/C([S-])=C\Cl)=[N+]1\CCCO1  44.7 ± 0.8  18.7 ± 0.8
O=C(C(=S)CCl)N1CCCO1 >> O=CCC/N=C(\O)C(=S)CCl  55.4 ± 0.9  -22.1 ± 0.8
O=C(C(=S)CCl)N1CCCO1 >> O=C(/C(S)=C\Cl)N1CCCO1  58.1 ± 0.8  1.7 ± 0.8
O=C=CC1=CCCCN1 >> [O-]/C=C/C1=CCCC=[NH+]1  65.0 ± 0.7  35.0 ± 2.1
O=C=CC1=CCCCN1 >> O=C1C=C2CCCCN12  72.2 ± 0.7  1.5 ± 0.6
O=C=CC1=CCCCN1 >> O=C1CC2=NCCCC12  72.7 ± 0.7  3.2 ± 0.6
O=C=CC1=CCCCN1 >> O[C]/C=C1\C=CCCN1  74.7 ± 0.7  49.1 ± 0.6
O=C=CC1=CCCCN1 >> C=CC/C=C(\N)C=C=O  83.2 ± 0.6  15.7 ± 0.6
CC1CB1O.N=C1SCC1=O >> C[C@@H]1CB(O)O[C@@]12CSC2=N  3.2 ± 0.8  -89.8 ± 0.8
CC1CB1O.N=C1SCC1=O >> C=CC.N=C1B(O)SCC1=O  16.7 ± 0.8  -50.7 ± 0.8
CC1CB1O.N=C1SCC1=O >> CC(C)B(O)C1SC(=N)C1=O  26.5 ± 0.8  -51.0 ± 0.8
CC1CB1O.N=C1SCC1=O >> CSC(=N)C(=O)OB1CC1C  62.9 ± 0.8  -15.1 ± 0.8
OC[C@@H](Cl)[C@]([SiH3])(CCl)NO >> N=C(CCl)C(Cl)CO.O[SiH3]  30.3 ± 0.7  -50.6 ± 0.7
OC[C@@H](Cl)[C@]([SiH3])(CCl)NO >> C=C(NO)C(Cl)CO.[SiH3]Cl  48.2 ± 0.7  -9.6 ± 0.7
OC[C@@H](Cl)[C@]([SiH3])(CCl)NO >> OC[C@@H](Cl)[C@]([SiH2-])(CCl)[NH2+]O  61.4 ± 0.7  46.0 ± 0.7
OC[C@@H](Cl)[C@]([SiH3])(CCl)NO >> C=C(Cl)C([SiH3])(CCl)NO.O  71.5 ± 0.7  12.1 ± 0.7
OC[C@@H](Cl)[C@]([SiH3])(CCl)NO >> N=O.OC[C@@H](Cl)[C@H]([SiH3])CCl  112.4 ± 0.8  27.6 ± 0.7
CC(C)(F)C1(C)N=N1 >> C=C(C)F.CC1=NN1  73.9 ± 0.6  42.7 ± 0.6
N[C@@H]1O[C@@H](O)OC[C@@H]1S >> N[C@H](O)[C@@H](S)COC=O  43.7 ± 0.6  -3.8 ± 0.6
N[C@@H]1O[C@@H](O)OC[C@@H]1S >> N[C@H](OC=O)[C@@H](S)CO  44.5 ± 0.6  -2.1 ± 0.6
N[C@@H]1O[C@@H](O)OC[C@@H]1S >> N=CC(S)COC(O)O  53.0 ± 0.6  13.5 ± 0.6
N[C@@H]1O[C@@H](O)OC[C@@H]1S >> NCC(S)COC(=O)O  60.0 ± 0.7  -13.6 ± 0.6
N[C@@H]1O[C@@H](O)OC[C@@H]1S >> N[C@H]1C=CO[C@H](O)O1.S  77.7 ± 0.6  20.4 ± 0.6
CCC(=S)C(N)N=O >> CC=C=S.N/C=N/O  44.6 ± 0.6  9.7 ± 0.6
CCC(=S)C(N)N=O >> C/C=C(/[S-])C(N)[NH+]=O  44.9 ± 0.7  22.0 ± 2.1
CCC(=S)C(N)N=O >> CCC=S.N=CN=O  102.2 ± 0.6  27.9 ± 2.1
CC1(O)C[SiH2]1.O[C@@]1(Cl)C[C@H]1F >> C=C(C)[SiH2]Cl.O.O=C1CC1F  22.8 ± 0.8  -31.7 ± 0.8
B1C2=C1SC2.CC1S/C1=N/Cl >> C[C@@H]1S[C@H]1N(Cl)B1C2=C1SC2  30.4 ± 0.8  -44.5 ± 0.8